[1,3] hydrogen shift, calculated (electronic energies, gas phase; closed-shell steps only; machine-learned potential)

(barrier, reaction energy; kJ/mol)
CC(CC=O)OC(=O)CC(=O)O → CC(CC=O)O/C(O)=C/C(=O)O: 267 ± 2, +32 ± 2
CC(=O)OC(C)Cc1ccco1 → C=C(O)OC(C)Cc1ccco1: 308 ± 2, +109 ± 2
CC(C[SiH3])OC(=O)CBr → CC(C[SiH3])O/C(O)=C\Br: 294 ± 3, +115 ± 3
C/C(=N/O)C(C)(C)O → C=C(NO)C(C)(C)O: 284 ± 2, +55 ± 2
CC(C)OC(=O)CC(=O)O → CC(C)O/C(O)=C\C(=O)O: 269 ± 2, +90 ± 2
C=C(S)C(=C)C(C)(O)CC → C=C(C(C)=S)C(C)(O)CC: 216 ± 3, -13 ± 3
CC(=O)CN(C)C[SiH3] → C/C(O)=C/N(C)C[SiH3]: 319 ± 2, +21 ± 2
CC1=CC(=O)CC1N → CC1=CC(O)=CC1N: 321 ± 2, +65 ± 2
CSCC(C)OC(C)=O → C=C(O)OC(C)CSC: 316 ± 3, +121 ± 3
CNC(=O)C(F)CCO → C/N=C(/O)C(F)CCO: 212 ± 3, +77 ± 3
CC(=O)OC(C)CS(C)(=O)=O → C=S(=O)(O)CC(C)OC(C)=O: 268 ± 3, +200 ± 3
CC(=O)OC(C)CP(C)C → C=C(O)OC(C)CP(C)C: 311 ± 3, +111 ± 3
CC(C[SiH3])OC(=O)CC(F)(F)F → CC(C[SiH3])O/C(O)=C\C(F)(F)F: 287 ± 4, +108 ± 4
CC(=O)[N+]#CCB(O)O → C=C(O)[N+]#CCB(O)O: 335 ± 3, +46 ± 3
CC(=O)OC(C)CC(C)(C)C → C=C(O)OC(C)CC(C)(C)C: 307 ± 2, +119 ± 2
CC(=O)CCC(=O)OC(C)CB(O)O → CC(=O)C/C=C(/O)OC(C)CB(O)O: 326 ± 4, +129 ± 4
CN(S)CCC=O → CN(S)C/C=C/O: 308 ± 2, +33 ± 2
CC(CC=O)OC(=O)CC(=O)O → CC(CC=O)OC(=O)C=C(O)O: 278 ± 2, +28 ± 2
C=CNCP(S)C(=C)OC → C=C(OC)P(S)C/N=C/C: 297 ± 3, -23 ± 3
C=C1CCCNC1=N → C=C1CCCN=C1N: 183 ± 2, -10 ± 2
CC(C)OC(=O)CC(N)=O → CC(C)OC(=O)/C=C(\N)O: 239 ± 3, +50 ± 3
CC(=O)OC(C)CCC#N → C=C(O)OC(C)CCC#N: 314 ± 3, +122 ± 3
NC(Cl)C1=CCC1=O → NC(Cl)C1=CC=C1O: 413 ± 3, +201 ± 2
O=CC[OH2+] → O/C=C/[OH2+]: 304 ± 1, +64 ± 1
CSCC(=O)OC(C)CC(C)=O → CS/C=C(\O)OC(C)CC(C)=O: 310 ± 4, +90 ± 4